Calculated reaction energies (electronic energies, gas phase; reactants and products apart; closed-shell steps only; machine-learned potential, ±0.8 kcal/mol)

product, reaction energy (kcal/mol)

C=CC#N.Oc1ccccc1
N#C[C@H]1C[C@@H]2C=C[C@@]1(O)C=C2	1.9
N#C[C@H]1C[C@@H]2C=C[C@H]1C=C2O	0.1
N#C[C@H]1C[C@@]2(O)C=C[C@@H]1C=C2	3.1
N#CCCC1C=CC=CC1=O	-6.8
C[C@H](C#N)[C@@H]1C=CC=CC1=O	-7.5
OC1=CC=C[C@H]2N=C=CC[C@@H]12	48.2
OC1=C[C@H]2CC=C=N[C@H]2C=C1	49.7

---

N#C/C=C/c1ccc(N)cc1.[SiH4]
Nc1ccc(CC=C=N[SiH3])cc1	-13.1

---

C=C/C=C/C#N.O=CO
N#C[C@H]1C=CCO[C@H]1O	-5.3

---

C=CC=C.N#C/C=C/C1CO1
N#C[C@H]1CC=CC[C@@H]1[C@@H]1CO1	-43.9

---

CC(S)/C(O)=C(/S)CC#N
C/C=C(O)/C(S)=C/C#N.S	16.9
CC(S)/C(O)=C1\CC(=N)S1	11.6
CC=S.N#CC/C(S)=C/O	24.3
CC(S)/C([O-])=C(/S)CC#[NH+]	48.9
C=C=N.CC(S)C(O)=C=S	59.0

---

C[SiH2]/C(=C\P)N(C)CO
C/N=C(/CP)[SiH2]C.C=O	17.3
C=O.CN/C(=C/P)[SiH2]C	15.3
C/N=C(\CP)[SiH2]C.C=O	18.0

---

C/C=C\C#N.C=CC(=C)OC
COC1=CC[C@H](C#N)[C@H](C)C1	-43.0
COC1=CC[C@H](C)[C@H](C#N)C1	-42.6
C=C[C@H](C#N)[C@](C)(C=C)OC	-11.8
C=C[C@]1(OC)CN=C=C[C@@H]1C	30.0
C=CC(CN=C=C=CC)OC	29.7

---

C=CC(=C)C.N#C/C=C/CF
CC1=CC[C@H](CF)[C@@H](C#N)C1	-45.5
CC1=CCN=C(/C=C/CF)C1	-25.3
C=CC(=C)CC(C#N)CCF	-21.2
C=C(C)[C@H]1CN=C=C[C@H]1CF	21.7
C=CC(C)(C)C(F)/C=C/C#N	-22.3
C=C[C@]1(C)CN=C=C[C@@H]1CF	23.3
C=C=C(C)CC(=N)/C=C/CF	5.0

---

CO[C@H](N)O[C@@H](C)O
CC=O.COC(N)O	13.9
CC(O)O.COC=N	11.8
C=CO.COC(N)O	23.2
C=COC(N)OC.O	23.6
CO[C@H](C)O[C@@H](N)O	2.7

---

C[C@H](c1ccccc1)[C@H]1CO1
CC(CC=O)c1ccccc1	-21.6
CC(=O)C(C)c1ccccc1	-29.0
C/C(=C/CO)c1ccccc1	-11.6

---

Br.N#C/C=C\c1ccncc1
N=C(Br)/C=C\c1ccncc1	-1.5
N#CC(Br)Cc1ccncc1	-13.1

---

Br.N#C/C=C/c1ccc(N)cc1
N#CC/C=C1/C=CC(N)=CC1Br	11.5
N=C=CC(Br)c1ccc(N)cc1	11.2